Lowest calculated barriers found (gas phase, electronic energies; products apart)

{
 "reactant": "C/C(Br)=C(\\O)SCN=O",
 "reactions_kj_mol": [
  {
   "product": "C=NOC(C)(Br)C(O)=S",
   "barrier": 91,
   "reaction_energy": -86,
   "error": 3,
   "type": "[3,3] sigmatropic shift"
  },
  {
   "product": "CC(Br)=C=O.O=NCS",
   "barrier": 215,
   "reaction_energy": 93,
   "error": 3
  },
  {
   "product": "C/C(Br)=C(\\O)CSN=O",
   "barrier": 226,
   "reaction_energy": -44,
   "error": 9
  },
  {
   "product": "C/C(Br)=C(\\O)S/C=N/O",
   "barrier": 250,
   "reaction_energy": -70,
   "error": 3,
   "type": "[1,3] hydrogen shift"
  }
 ]
}